Calculated start, saddle point and product (gas phase, no zero-point energy; ±0.7 kcal/mol)

N#C/N=C1\CCN=C1Br → N=C=NC1=CCN=C1Br ([1,5] hydrogen shift)

Start (Å)
N 0.704 -0.166 3.528
C 0.545 0.438 2.549
N 0.378 1.212 1.461
C 0.098 0.611 0.367
C -0.091 -0.846 0.064
C -0.324 -0.843 -1.456
N -0.342 0.557 -1.909
C -0.110 1.313 -0.915
Br -0.025 3.170 -1.031
H 0.783 -1.419 0.375
H -0.945 -1.228 0.623
H -1.268 -1.302 -1.742
H 0.468 -1.353 -2.001

Saddle point (Å), 56.4 kcal/mol above the start
N 0.774 -0.707 2.552
C 0.537 0.437 2.286
N 0.310 1.381 1.438
C -0.115 0.718 0.337
C -0.232 -0.672 0.151
C -0.300 -0.858 -1.343
N -0.204 0.471 -1.958
C -0.138 1.317 -1.009
Br -0.012 3.159 -1.267
H 0.801 -1.015 1.319
H -0.825 -1.300 0.809
H -1.237 -1.314 -1.667
H 0.512 -1.472 -1.737

Product (Å), +5.2 kcal/mol from the start
N 1.045 -0.239 3.297
C 0.752 0.304 2.245
N 0.324 0.934 1.289
C -0.063 0.407 0.063
C -0.434 -0.833 -0.302
C -0.781 -0.774 -1.754
N -0.575 0.609 -2.187
C -0.181 1.235 -1.148
Br 0.229 3.059 -1.147
H 2.015 -0.373 3.542
H -0.486 -1.709 0.326
H -1.820 -1.048 -1.949
H -0.155 -1.428 -2.364

Changing bonds at start, saddle and product (Å; atoms numbered as listed): C5-H10 1.09, 1.60, 4.58; N1-H10 3.39, 1.27, 1.01


O=NC1=C(O)CN=C=C1F → O=C1CN=C=C(F)/C1=N/O ([1,5] hydrogen shift)

Start (Å)
O 1.675 -2.546 -0.381
N 1.670 -1.322 -0.371
C 0.440 -0.711 -0.146
C 0.450 0.661 -0.199
O 1.547 1.371 -0.400
C -0.819 1.486 -0.054
N -1.971 0.680 -0.518
C -1.847 -0.491 -0.078
C -0.836 -1.288 0.274
F -0.893 -2.239 1.200
H 2.288 0.742 -0.451
H -0.913 1.808 0.987
H -0.741 2.372 -0.679

Saddle point (Å), 16.0 kcal/mol above the start
O 1.803 -2.065 -1.118
N 1.610 -1.598 -0.018
C 0.405 -0.759 0.033
C 0.436 0.561 -0.244
O 1.522 1.274 -0.599
C -0.825 1.422 -0.192
N -2.024 0.593 -0.412
C -1.894 -0.507 0.190
C -0.843 -1.225 0.607
F -0.846 -2.048 1.654
H 2.324 0.757 -0.476
H -0.840 1.972 0.755
H -0.778 2.152 -0.996

Product (Å), -18.3 kcal/mol from the start
O 2.492 -1.234 -0.587
N 1.351 -1.631 0.020
C 0.355 -0.798 0.042
C 0.361 0.607 -0.494
O 1.337 1.071 -1.055
C -0.891 1.475 -0.261
N -2.054 0.572 -0.379
C -1.893 -0.399 0.392
C -0.835 -1.098 0.826
F -0.796 -1.885 1.888
H 2.362 -0.326 -0.929
H -0.816 1.920 0.733
H -0.923 2.254 -1.015

Changing bonds at start, saddle and product (Å; atoms numbered as listed): O5-H11 0.97, 0.96, 1.74; O1-H11 3.35, 2.94, 0.98